[1,3] hydrogen shift, calculated (gas phase, no zero-point energy; closed-shell steps only; machine-learned potential, ±0.6 kcal/mol)

(barrier, reaction energy; kcal/mol)
NN(CO)[C@H](F)[C@H](S)N=O → NN(CO)C(F)/C(S)=N\O: 67, -12
CC/C(N)=C(/S)OC → CCC(=N)C(S)OC: 66, -1
C[C@]1(O)N[C@@]1(N)O → C[C@]1(O)N[C@@]1([NH3+])[O-]: 39, 25
C=C(N)C(N)=O → C=C(N)C(=N)O: 47, 13
C=C(C)C(C)(C)C(C)=S → C=C(C)C(C)(C)C(=C)S: 59, 3
C[C@H]1O[C@@H](N)C(=O)N1N → CC1OC(N)=C(O)N1N: 87, 28